Easiest reactions found, calculated (gas phase, no zero-point energy; reactants and products apart; machine-learned potential)

Reactant: C/C=C(\C)C(=O)N1OCCS1
Product: C=O.C=[S+]/N=C([O-])/C(C)=C/C
Barrier: 112 ± 3 kJ/mol
Reaction energy: 31 ± 3 kJ/mol

Reactant: C/C=C(\C)C(=O)N1OCCS1
Product: C/C=C(C)/C(O)=N/SCC=O
Barrier: 162 ± 9 kJ/mol
Reaction energy: -136 ± 3 kJ/mol

Reactant: C/C=C(\C)C(=O)N1OCCS1
Product: C/C=C(C)/C(O)=N/OCC=S
Barrier: 229 ± 3 kJ/mol
Reaction energy: 16 ± 3 kJ/mol

Reactant: C/C=C(\C)C(=O)N1OCCS1
Product: C=C/C(C)=C(\O)N1OCCS1
Barrier: 351 ± 3 kJ/mol
Reaction energy: 74 ± 3 kJ/mol

Reactant: CC=C=C=NC1NCS1
Product: CC=C=C/N=C\NC=S
Barrier: 200 ± 3 kJ/mol
Reaction energy: -110 ± 3 kJ/mol

Reactant: C#C/C(C)=C\S.C1=C[C@@H]2N=N[C@H]12
Product: C#C[C@](C)(C=S)[C@H]1C[C@@H]2N=N[C@H]12
Barrier: 96 ± 4 kJ/mol
Reaction energy: -102 ± 4 kJ/mol

Reactant: C#C/C(C)=C\S.C1=C[C@@H]2N=N[C@H]12
Product: CC1=C=C[C@H]2[C@@H]3N=N[C@@H]3[C@H]2[C@@H]1S
Barrier: 122 ± 4 kJ/mol
Reaction energy: -102 ± 4 kJ/mol

Reactant: C#C/C(C)=C\S.C1=C[C@@H]2N=N[C@H]12
Product: C#C[C@](C)(CS)N1N=C2C=C[C@H]21
Barrier: 241 ± 4 kJ/mol
Reaction energy: 39 ± 4 kJ/mol

Reactant: C=C(N)BCC.CCC[S+]1[BH2-]S1
Product: CCC[S+]1[BH2-]SCC(=[NH2+])[BH-]1CC
Barrier: 123 ± 9 kJ/mol
Reaction energy: -182 ± 4 kJ/mol

Reactant: O=C1CN[C@H]2CC[C@@]2(O)O1
Product: O=C(O)CNC1CCC1=O
Barrier: 142 ± 3 kJ/mol
Reaction energy: -2 ± 3 kJ/mol

Reactant: O=C1CN[C@H]2CC[C@@]2(O)O1
Product: O=C(O)CNC1CC=C1O
Barrier: 242 ± 3 kJ/mol
Reaction energy: 57 ± 3 kJ/mol

Reactant: O=C1CN[C@H]2CC[C@@]2(O)O1
Product: O[C@@]12CC[C@@H]1NCO2.[C-]#[O+]
Barrier: 294 ± 3 kJ/mol
Reaction energy: 73 ± 3 kJ/mol

Reactant: O=C1CN[C@H]2CC[C@@]2(O)O1
Product: CCC1NCC(=O)OC1=O
Barrier: 311 ± 3 kJ/mol
Reaction energy: -82 ± 3 kJ/mol

Reactant: O=C1CN[C@H]2CC[C@@]2(O)O1
Product: O=C1CCCNCC(=O)O1
Barrier: 322 ± 3 kJ/mol
Reaction energy: -59 ± 3 kJ/mol

Reactant: C[C@]1(O)OC(=O)[C@H]2C[C@H]21
Product: CC(=O)[C@@H]1C[C@@H]1C(=O)O
Barrier: 189 ± 2 kJ/mol
Reaction energy: 5 ± 2 kJ/mol

Reactant: C[C@]1(O)OC(=O)[C@H]2C[C@H]21
Product: C=C(O)[C@@H]1C[C@@H]1C(=O)O
Barrier: 223 ± 2 kJ/mol
Reaction energy: 43 ± 2 kJ/mol

Reactant: C[C@]1(O)OC(=O)[C@H]2C[C@H]21
Product: CC(=O)[C@H](C)[C@H]1OC1=O
Barrier: 292 ± 2 kJ/mol
Reaction energy: 98 ± 2 kJ/mol

Reactant: C[C@]1(O)OC(=O)[C@H]2C[C@H]21
Product: CC(=O)OC(=O)C1CC1
Barrier: 345 ± 2 kJ/mol
Reaction energy: 11 ± 2 kJ/mol